Calculated reactions, lowest barriers found (gas phase, electronic energies; reactants and products apart; closed-shell steps only)

reactant: C=CN1C=NCC1
product: C[C@H]1[C@H]2N=CCN12
barrier: 262 ± 2 kJ/mol
reaction energy: 65 ± 2 kJ/mol

reactant: C=CN1C=NCC1
product: C=CN1[C]NCC1
barrier: 300 ± 2 kJ/mol
reaction energy: 88 ± 2 kJ/mol

reactant: C=CN1C=NCC1
product: C=C/N=C/N1CC1
barrier: 316 ± 9 kJ/mol
reaction energy: 126 ± 2 kJ/mol

reactant: C=CN1C=NCC1
product: C#C.C1=NCCN1
barrier: 342 ± 2 kJ/mol
reaction energy: 169 ± 2 kJ/mol

reactant: CCO.COC(=O)OCBr
product: CCOC(O)(OC)OCBr
barrier: 175 ± 3 kJ/mol
reaction energy: 7 ± 3 kJ/mol

reactant: CCO.COC(=O)OCBr
product: COC(=O)CCO.OCBr
barrier: 350 ± 3 kJ/mol
reaction energy: -5 ± 3 kJ/mol

reactant: CCO.COC(=O)OCBr
product: COC(O)(CCO)OCBr
barrier: 352 ± 3 kJ/mol
reaction energy: 21 ± 3 kJ/mol

reactant: CCO.COC(=O)OCBr
product: CO.O=C(CCO)OCBr
barrier: 353 ± 3 kJ/mol
reaction energy: 15 ± 3 kJ/mol

reactant: C=CP(C)/C([BH2-]Br)=[O+]/C
product: C=CP(C)C(BBr)OC
barrier: 36 ± 3 kJ/mol
reaction energy: -59 ± 3 kJ/mol

reactant: C=CP(C)/C([BH2-]Br)=[O+]/C
product: C/[O+]=C(\[BH2-]Br)C1CP1C
barrier: 129 ± 3 kJ/mol
reaction energy: -35 ± 3 kJ/mol

reactant: C=CP(C)/C([BH2-]Br)=[O+]/C
product: C/[O+]=C(\[BH2-]Br)C/C=P/C
barrier: 178 ± 3 kJ/mol
reaction energy: 6 ± 3 kJ/mol

reactant: CNC.COC(=O)OCCN
product: COC(=O)N(C)C.NCCO
barrier: 144 ± 3 kJ/mol
reaction energy: -27 ± 3 kJ/mol

reactant: CNC.COC(=O)OCCN
product: CCN.CNCOC(=O)OC
barrier: 316 ± 3 kJ/mol
reaction energy: -23 ± 3 kJ/mol

reactant: CNC.COC(=O)OCCN
product: C.CNCOC(=O)OCCN
barrier: 332 ± 3 kJ/mol
reaction energy: -42 ± 3 kJ/mol

reactant: CNC.COC(=O)OCCN
product: CN.CNCCOC(=O)OC
barrier: 388 ± 3 kJ/mol
reaction energy: 0 ± 3 kJ/mol